Calculated start, saddle point and product (electronic energies, gas phase; ±0.02 eV)

B[Si](F)(CON)C(C)C → B[Si](F)(C=O)C(C)C.N (loss of ammonia)

Reactant (Å):
B -0.092 2.378 -1.034
Si 0.688 0.680 -0.293
F 2.232 0.550 -0.711
C 0.612 0.705 1.589
O 0.936 -0.597 2.054
N 0.916 -0.593 3.493
C -0.205 -0.817 -0.969
C -0.219 -0.807 -2.500
C -1.625 -0.918 -0.405
H 0.507 3.085 -1.780
H -1.206 2.703 -0.761
H 1.316 1.441 1.991
H -0.388 0.996 1.930
H 1.888 -0.746 3.752
H 0.434 -1.458 3.718
H 0.366 -1.684 -0.627
H 0.786 -0.744 -2.916
H -0.792 0.044 -2.879
H -0.689 -1.711 -2.891
H -1.620 -1.012 0.681
H -2.220 -0.040 -0.666
H -2.137 -1.791 -0.814

Transition state (Å), 2.73 eV above it:
B -0.147 2.489 -0.913
Si 0.767 0.791 -0.335
F 2.118 0.611 -1.213
C 1.041 0.847 1.460
O 1.733 -0.346 2.005
N 0.710 -0.871 2.848
C -0.252 -0.728 -0.813
C -0.214 -0.980 -2.322
C -1.700 -0.640 -0.327
H 0.065 2.980 -1.979
H -0.937 3.048 -0.217
H 1.462 1.734 1.932
H -0.001 -0.075 2.515
H 0.998 -0.824 3.825
H 0.488 -1.831 2.576
H 0.232 -1.582 -0.318
H 0.806 -1.088 -2.687
H -0.671 -0.149 -2.865
H -0.771 -1.883 -2.582
H -1.767 -0.446 0.744
H -2.227 0.174 -0.830
H -2.245 -1.561 -0.546

Product (Å), at -1.19 eV:
B 0.378 2.830 -1.560
Si 1.489 1.224 -1.106
F 2.859 1.192 -1.938
C 2.025 1.353 0.731
O 1.198 1.361 1.625
N -2.991 -2.361 5.170
C 0.609 -0.408 -1.352
C 0.375 -0.690 -2.839
C -0.702 -0.459 -0.564
H 0.728 3.637 -2.359
H -0.662 3.002 -1.008
H 3.103 1.400 0.992
H -3.127 -2.957 5.975
H -2.342 -1.638 5.449
H -2.522 -2.919 4.471
H 1.283 -1.178 -0.959
H 1.304 -0.683 -3.409
H -0.294 0.053 -3.278
H -0.093 -1.667 -2.971
H -0.558 -0.230 0.491
H -1.421 0.258 -0.963
H -1.150 -1.451 -0.641

Changing bonds at start, saddle and product (Å; atoms numbered as listed): C4-H13 1.10, 1.75, 8.52; O5-N6 1.44, 1.43, 6.63; N6-H13 2.58, 1.12, 1.01


[NH2+]=C=C=C=C([O-])Br → N=CC#CC(=O)Br ([1,2] hydrogen shift)

Reactant (Å):
N 0.468 -1.760 -1.669
C 1.098 -0.771 -1.091
C 0.373 0.060 -0.250
C -0.086 0.893 0.522
C -0.656 1.826 1.416
Br -0.521 1.177 3.253
O -1.166 2.870 1.162
H -0.517 -1.960 -1.548
H 0.979 -2.373 -2.280

Transition state (Å), 2.36 eV above it:
N -0.805 -1.366 -2.103
C -1.119 -0.360 -1.285
C -0.298 0.112 -0.250
C 0.308 0.624 0.673
C 1.031 1.198 1.756
Br 0.547 0.349 3.434
O 1.833 2.073 1.703
H -1.946 -1.279 -1.666
H 0.062 -1.884 -1.902

Product (Å), at -1.06 eV:
N -0.548 -1.405 -2.227
C -1.089 -0.670 -1.337
C -0.388 -0.055 -0.243
C 0.210 0.449 0.679
C 0.934 1.028 1.773
Br 0.470 0.192 3.456
O 1.728 1.908 1.708
H -2.159 -0.492 -1.386
H 0.456 -1.488 -2.063

Changing bonds at start, saddle and product (Å; atoms numbered as listed): N1-H9 1.01, 1.03, 1.02; C2-H9 2.00, 2.02, 1.89